Addition, calculated (electronic energies, gas phase; relative to separate molecules; closed-shell steps only; from a machine-learned potential)

reaction energy, barrier in kcal/mol
C=CC=O.[SiH4]>>C/C=C\O[SiH3]  -42.8 ± 0.3  27.6 ± 0.4
C#CC/C=C/C=O.P>>C#CCC(P)/C=C\O  -14.3 ± 0.6  34.8 ± 0.6
BO.CC/C=C\C=O>>BOC(O)/C=C\CC  -6.6 ± 0.6  37.3 ± 0.6
C=CC=O.Cl>>O/C=C/CCl  -8.4 ± 0.4  38.3 ± 0.3
C#N.CS(=O)/C=C/C=O>>C[S+](O)[CH-]C(C#N)C=O  -0.4 ± 0.6  38.7 ± 0.7
O=C/C=C/F.P>>FC/C=C\OP  -16.0 ± 0.4  41.9 ± 0.5
NCc1ccco1.c1c[nH]cn1>>NC[C@]1([C@H]2C=NC=N2)CC=CO1  5.7 ± 0.8  46.2 ± 0.8
CN.O=C/C=C\CF>>CNC(C=O)CCF  -20.2 ± 0.6  48.6 ± 0.6
BN(C)CC.C=CC(F)C=S>>BN(C)[C@H](C)CC[C@H](F)C=S  -27.4 ± 0.8  79.9 ± 0.8
C#N.CC(=O)N/C=C/C=O>>CC(=O)NCC(C#N)C=O  -19.7 ± 0.7  84.4 ± 0.7